Isomers by computed energy, kcal/mol (gas phase, no zero-point energy; best shapes found; from a machine-learned potential, ±0.6 kcal/mol)

CC(=O)C(=N)C=N < CC1=C(C=N)NO1 < C=C1ON/C1=C/N
0.0, 58.0, 62.3

---

N=CCC/C=C/C=O < N=CCC/C=C\C=O < C=C/N=C/C(C)C=O < C=CNC(C=C)C=O < C=CC(C=O)/N=C\C < C=CN1[C@H](C)[C@@H]1C=O
0.0, 1.8, 4.5, 10.2, 10.8, 19.6

---

O=CC1CCSC1 < O/C=C1/CCSC1 < C=CCCSC=O < C=C(C=O)CCS
0.0, 8.0, 12.2, 14.0

---

CC1(CO)N=CCN1 < C[C@@]12CO[C@@H](CN1)N2 < C/C(CO)=N\CC=N < C/C(CO)=N/CC=N < CC(=C\O)/N=C\CN < C=NC(C)(CO)N=C
0.0, 2.7, 12.6, 17.6, 21.1, 23.2

---

C=C1C(=S)COC1Cl < C=C1SOC(Cl)C1=C < C=C1S[C@@]12CO[C@@H]2Cl < C#C[C@@]1(S)CO[C@@H]1Cl
0.0, 14.4, 30.7, 42.0

---

O=C[C@@H]1CC[C@@H](O)N1 < O[C@@H]1C=N[C@@H](O)CC1 < N=CC(O)C/C=C/O < C=CC(O)N/C=C\O
0.0, 4.8, 20.4, 27.0